Isomers, calculated energies in kJ/mol (electronic energies, gas phase; best shapes found; machine-learned potential, ±3 kJ/mol)

isomer,energy
C[BH-](C#[O+])C(C)(C)OS,0
C[BH-]1[S+]2OC(C)(C)C12O,5
CC(C)(OS)C1(C)BO1,6
CBC(=O)C(C)(C)OS,43